Isomers, calculated energies in kJ/mol (gas phase, electronic energies; best shapes found)

N=C/C=C(/N)CN  0
N=CCC(N)C=N  23 ± 2
NC1C=CNNC1  81 ± 2
[NH3+]C1[C-]=CNNC1  381 ± 2

---

CC/C=C(/C)CCC  0
C/C=C/C(C)CCC  1 ± 1
CCC[C@@H]1C[C@@H]1CC  35 ± 1

---

CCC(=N)N[SiH2]C  0
CC/C(N)=N\[SiH2]C  12 ± 2
C/C=C(/N)N[SiH2]C  47 ± 2
C/C=C(\N)N[SiH2]C  49 ± 2

---

CC1CCN(C)C1(O)O  0
C[C@@H]1CCN(O)[C@@]1(C)O  131 ± 3
CC(=O)C(C)CCNO  166 ± 3
CC1CC[NH+]([O-])C1(C)O  183 ± 3
CC[C@@H](C)[C@](C)(O)N=O  204 ± 3

---

COC(=O)C/C(OO)=[O+]/[Al-]([Cl])([Cl])[Cl]  0
COC(=O)/C=C(\OO)[OH+][Al-]([Cl])([Cl])[Cl]  114 ± 4
COC1=CC(OO)([OH+][Al-]([Cl])([Cl])[Cl])O1  247 ± 4

---

COC(C)(C)N(C)C(N)=O  0
COC(C)(C)N(C)C(=N)O  72 ± 3
COC(C)(C)[NH+](C)C(=N)[O-]  116 ± 3